Calculated reaction energies (gas phase, electronic energies; reactants and products apart)

NC1=COC1=O.SC1CCCP1
  NC1=CO[C@@]1(O)P1CCC[C@H]1S   energy change -10.5 ± 0.8 kcal/mol

O[C@@H]1C=N[C@@H](O)C1=S
  O=C1C=N[C@@H](O)[C@@H]1S   energy change -13.7 ± 0.6 kcal/mol
  N=CC(O)C(=S)C=O   energy change 3.6 ± 0.6 kcal/mol
  C#[N+]C(O)/C([S-])=C\O   energy change 53.1 ± 2.1 kcal/mol

C[C@@H](Cl)C[Si@]1(C=O)CO1
  C/C=C/[Si]1(C=O)CO1.Cl   energy change 18.6 ± 0.6 kcal/mol
  C=CC[Si]1(C=O)CO1.Cl   energy change 21.6 ± 0.6 kcal/mol
  C/C=C\[Si]1(C=O)CO1.Cl   energy change 19.8 ± 0.6 kcal/mol
  C[C@@H](Cl)C[C@@H]1O[Si@]12CO2   energy change -0.3 ± 0.6 kcal/mol

C/C(S)=C/P.O=CC1=CCP1
  CC(=S)[C@@H](P)[C@H](O)C1=CCP1   energy change -16.0 ± 0.8 kcal/mol
  C[C@@](S)(C=P)[C@@]1(C=O)CCP1   energy change -19.8 ± 0.8 kcal/mol
  CC(=S)[C@@H](P)[C@]1(C=O)CCP1   energy change -24.3 ± 0.8 kcal/mol
  CC(=S)[C@@H](P)[C@@H]1CP[C@H]1C=O   energy change -28.0 ± 0.8 kcal/mol
  C[C@@](S)(C=P)[C@@H](O)C1=CCP1   energy change -11.8 ± 0.8 kcal/mol
  CC(=S)[C@@H](P)[C@@]1(C=O)CCP1   energy change -25.5 ± 0.8 kcal/mol
  C[C@@](S)(CP)[C@@]1(C=O)C=CP1   energy change -20.5 ± 0.8 kcal/mol

CCOCN=O.CN=C1CC1
  CCO/C=N/OC1(NC)CC1   energy change -48.6 ± 0.8 kcal/mol
  C=NC1(ONCOCC)CC1   energy change -32.4 ± 0.8 kcal/mol
  CCO/C=N/O.CN=C1CC1   energy change -21.0 ± 0.8 kcal/mol

CC(=O)C=S(C)(=O)[O-]
  C=S(=O)([O-])CC(C)=O   energy change 20.9 ± 0.6 kcal/mol
  C=C(O)C=S(C)(=O)[O-]   energy change 18.9 ± 0.6 kcal/mol
  CC(O)=C=S(C)(=O)[O-]   energy change 31.3 ± 0.6 kcal/mol
  C=S([O-])(O)=CC(C)=O   energy change 47.8 ± 0.6 kcal/mol
  C=S(=O)([O-])/C=C(\C)O   energy change 37.9 ± 0.6 kcal/mol
  CC(=O)C#S(C)([O-])O   energy change 60.9 ± 0.6 kcal/mol
  CO/C(C)=C\S(=O)[O-]   energy change 22.8 ± 0.6 kcal/mol